Partners for C/C=C/N(C)C: lowest calculated barriers found (electronic energies, gas phase; relative to separate molecules; closed-shell steps only; machine-learned potential, ±0.6 kcal/mol)

barrier and reaction energy in kcal/mol
hydrogen bromide → CCC(Br)N(C)C   -0.5   -24.2
hydrogen chloride → CCC(Cl)N(C)C   4.0   -20.8
formonitrile oxide → C[C@@H]1C=NO[C@H]1N(C)C   8.8   -47.5
diazomethane → C[C@@H]1CN=N[C@H]1N(C)C   18.5   -34.3
hydrogen sulfide → CCC(S)N(C)C   21.3   -18.1
1-methoxybutadiene → CO[C@@H]1C=CC[C@@H](N(C)C)[C@@H]1C   27.1   -33.1
phosphine → CCC(P)N(C)C   34.7   -16.9
pyridine → C[C@@H]1C2C=CN(C=C2)[C@H]1N(C)C   36.8   16.9
methylamine → CNC(C)CN(C)C   54.7   -16.1
trimethylamine → CC([CH-][NH+](C)C)CN(C)C   77.1   34.3